Calculated barriers (gas phase, no zero-point energy; relative to separate molecules; closed-shell steps only)

# C=C1C(=O)CC(C)(C)C1SC
  C=S.CC1=CC(C)(C)CC1=O   barrier 38.0 ± 0.8 kcal/mol
  C=C1C(O)=CC(C)(C)C1SC   barrier 77.5 ± 0.8 kcal/mol  ([1,3] hydrogen shift)
  CS[C@H]1[C@@H]2CC[C@@]1(C)CC2=O   barrier 135.4 ± 0.8 kcal/mol

---

# CP(C)C(C=[OH+])[N+](=O)[O-]
  CP(C)C(C=O)[N+](=O)O   barrier 3.5 ± 0.6 kcal/mol  ([1,5] hydrogen shift)
  CP(C)O[N+](=O)/C=C\O   barrier 25.7 ± 0.6 kcal/mol  ([1,3] shift of a group)
  C.CP1O[N+](=O)C1C=O   barrier 42.0 ± 0.6 kcal/mol  (loss of methane)
  CP(C)/C(=C/O)[N+](=O)O   barrier 47.6 ± 0.6 kcal/mol  ([1,3] hydrogen shift)

---

# C[C@H]1C[C@@]1(N=C=O)C(C)(C)C
  CC1CC(C(C)(C)C)=NC1=O   barrier 52.4 ± 0.8 kcal/mol  ([1,3] shift of a group)
  C/C=C/C(=N\C=O)C(C)(C)C   barrier 59.1 ± 2.1 kcal/mol
  C=C(C)/C(=N\C=O)C(C)(C)C   barrier 61.5 ± 0.8 kcal/mol
  CC1C=C1C(C)(C)C.N#CO   barrier 67.3 ± 0.8 kcal/mol
  C=C(C)C.CC1C/C1=N/C=O   barrier 85.2 ± 0.8 kcal/mol
  C[C@H]1C[C@]12NC(=O)CC2(C)C   barrier 85.6 ± 0.8 kcal/mol
  C=C(C)C.CC1C/C1=N\C=O   barrier 87.4 ± 0.8 kcal/mol

---

# C=CC[C@](C)(F)[C@H](C)CC
  C=CC/C(C)=C(\C)CC.F   barrier 59.1 ± 0.7 kcal/mol  (loss of hydrogen fluoride)
  C=CC.CC/C(C)=C(/C)F   barrier 62.0 ± 0.7 kcal/mol  (loss of propene)
  C=C(F)C(C)CC.C=CC   barrier 66.1 ± 0.7 kcal/mol  (loss of propene)
  CC[C@]1(C)CCC[C@]1(C)F   barrier 100.5 ± 0.9 kcal/mol
  C.C=C/C=C(\F)C(C)CC   barrier 113.7 ± 0.7 kcal/mol  (loss of methane)
  C#C.CCC(C)C(C)(C)F   barrier 120.9 ± 0.7 kcal/mol  (loss of acetylene)

---

# CC1=NNC1F.OC1=CCNO1
  CC1=[NH+]NC1F.N=C/C=C(\[O-])O   barrier 27.2 ± 2.2 kcal/mol

---

# CC1=C(N)C2=C(N=C1)S2
  CC1=CN=C2[SH+][C-]2C1=N   barrier 61.5 ± 0.6 kcal/mol  ([1,4] hydrogen shift)
  C=C1C=NC2SC2=C1N   barrier 89.2 ± 0.6 kcal/mol  ([1,5] hydrogen shift)
  CC1=CNC2=C(S2)C1=N   barrier 97.5 ± 0.6 kcal/mol  ([1,5] hydrogen shift)
  C=C1C=NC(=S)C=C1N   barrier 112.0 ± 0.6 kcal/mol

---

# COC1(C)CC[SiH2]NS1
  CO/C(C)=C\C[SiH2]NS   barrier 60.0 ± 0.6 kcal/mol
  C=C1CC[SiH2]NS1.CO   barrier 66.0 ± 0.6 kcal/mol  (loss of methanol)
  CO[C@]1(C)CC[Si@H](N)S1   barrier 70.9 ± 0.7 kcal/mol
  CCC(C)(OC)SN=[SiH2]   barrier 93.6 ± 0.7 kcal/mol

---

# CCC(CCF)C(N)=O
  CCC(CCF)C(=N)O   barrier 49.1 ± 0.6 kcal/mol  ([1,3] hydrogen shift)
  C=CF.CC/C=C(\N)O   barrier 78.7 ± 0.6 kcal/mol
  CCCCCF.N=C=O   barrier 89.4 ± 0.6 kcal/mol  (loss of isocyanic acid)

---

# N#CC1(Cl)CC=N1
  C=C/N=C(/Cl)C#N   barrier 31.8 ± 0.5 kcal/mol  (ring opening)
  C#N.C=C(Cl)C#N   barrier 41.4 ± 2.1 kcal/mol  (retro-[2+2] cycloaddition)
  N#CC1=NC(Cl)C1   barrier 54.8 ± 0.5 kcal/mol  ([1,3] shift of a group)
  Cl.N#CC1=NC=C1   barrier 67.7 ± 0.5 kcal/mol  (loss of hydrogen chloride)
  [C-]#[N+]C(C)(Cl)C#N   barrier 77.9 ± 0.5 kcal/mol
  N#C[C@]1(Cl)[C@@H]2CN21   barrier 83.9 ± 2.1 kcal/mol
  [C-]#[N+]C1CC(Cl)=N1   barrier 85.8 ± 0.5 kcal/mol  ([2,3] sigmatropic shift)

---

# C=C(NF)[SiH2]C(S)OO
  C=C(NF)[SiH2]O.O=CS   barrier 29.8 ± 0.6 kcal/mol
  C=C(NF)[SiH2]C=O.OS   barrier 37.8 ± 2.1 kcal/mol

---

# C1=NPCO1.FOC1C2=C1N2
  FO[C@H]1[C@H]2N[C@@]12[C@H]1N=PCO1   barrier 0.4 ± 0.8 kcal/mol  (addition)

---

# C=C/N=N\C(Cl)=C=S
  S=C1CC=NN=C1Cl   barrier 9.5 ± 0.6 kcal/mol  (ring closure (ring of 6))
  C=C=N/N=C(/Cl)C=S   barrier 23.2 ± 0.6 kcal/mol  ([1,5] hydrogen shift)
  S=C1N2N=CCC12Cl   barrier 31.3 ± 0.7 kcal/mol